Calculated reactions, lowest barriers found (electronic energies, gas phase; reactants and products apart; closed-shell steps only)

product, barrier, reaction energy (kcal/mol)

Start: O/C=C1/CCCC1Br
Br.O=CC1=CCCC1	18.0 ± 0.6	10.7 ± 0.6  (loss of hydrogen bromide)
Br.O/C=C1\C=CCC1	43.7 ± 0.6	20.0 ± 0.6  (loss of hydrogen bromide)
O=C[C@H]1CCC[C@@H]1Br	68.7 ± 0.6	-4.8 ± 0.6  ([1,3] hydrogen shift)
C=CC/C(=C\Br)CO	87.5 ± 2.1	25.1 ± 0.6
C=CC(Br)C(=C)CO	90.7 ± 2.1	24.3 ± 0.6
CCC/C(C=O)=C\Br	91.8 ± 0.6	8.1 ± 0.6


Start: BC(C=C)/C(Br)=N/O
B[C@H]1[C@H](C)[C@]1(Br)N=O	66.6 ± 0.6	14.6 ± 0.6


Start: C=NOC#CC.N=NC1=CC2=NN1S2
C=NOC1=C(C)NN=C2C1C1=NN2S1	19.9 ± 2.2	-88.8 ± 2.3  ([4+2] cycloaddition)


Start: CC=C=C(N)CN
C/C=C\C1(N)CN1	49.4 ± 0.5	1.2 ± 0.5
C=C(N)C#CC.N	67.0 ± 0.5	10.6 ± 0.5  (loss of ammonia)
CC1C=C(N)CN1	69.8 ± 0.5	-23.6 ± 0.5


Start: CC(C)OC(C)(N)C(C)C
CC(=N)C(C)C.CC(C)O	49.6 ± 0.7	12.9 ± 0.7
C=C(N)C(C)C.CC(C)O	53.2 ± 0.7	16.9 ± 0.7
C=CC.CC(C)C(C)(N)O	69.7 ± 0.7	16.4 ± 0.7  (loss of propene)
C=C(OC(C)C)C(C)C.N	79.9 ± 0.7	15.4 ± 0.7  (loss of ammonia)
C.CC(C)OC(=N)C(C)C	89.9 ± 0.7	4.1 ± 0.7  (loss of methane)
CC(=N)OC(C)C.CCC	94.8 ± 0.7	7.0 ± 0.7


Start: CCC1=N[C@H](C)O[C@H]1CO
C=C/N=C(/CC)C(O)CO	61.9 ± 0.7	23.4 ± 0.7
C/C=N\C(CC)C(=O)CO	63.8 ± 0.7	10.9 ± 0.7
C=C1OC(C)N=C1CC.O	75.2 ± 0.7	5.2 ± 0.7  (loss of water)
CCc1coc(C)n1.CO	77.1 ± 0.7	8.3 ± 0.7  (loss of methanol)
CC[C-]1[NH+]=C(C)OC1CO	78.9 ± 0.7	48.2 ± 0.7  ([1,2] hydrogen shift)
C/C=N\C(CC)=C(/O)CO	79.4 ± 0.7	18.7 ± 0.7
C/C=C1/N[C@H](C)O[C@H]1CO	80.2 ± 0.7	10.9 ± 0.7  ([1,3] hydrogen shift)
CCC1=N[C@H](C)O[C@@H]1C=O.[H][H]	82.4 ± 0.8	27.6 ± 0.7  (loss of hydrogen)
C=O.CCC1=NC(C)OC1	97.1 ± 0.7	23.6 ± 0.7  (loss of formaldehyde)


Start: C/N=C1\[C@H](C)C[C@H]1/C=C(/C)N
CNC1=C(/C=C(/C)N)CC1C	46.2 ± 0.8	0.8 ± 0.8
C/N=C(/C=C/C(C)=N)C(C)C	54.7 ± 0.8	-3.9 ± 0.8


Start: C=NCCS.CN1CC1(C)P
CN1CC1(C)PCNCCS	38.5 ± 0.8	-18.4 ± 0.8  (addition)
CN(CCS)PC1(C)CN1C	49.4 ± 2.1	-25.1 ± 0.8  (addition)


Start: O=C(C1CC1)[N+](=O)[O-]
O=NOC(=O)C1CC1	28.6 ± 0.6	-12.2 ± 0.6  ([1,2] shift of a group)
O=C=C1CC1.O=NO	42.8 ± 0.6	31.3 ± 0.6
O=C=CCCON=O	70.9 ± 0.6	-0.7 ± 0.6


Start: Cc1ccc(C(=O)C2CC2)cc1
C/C=C/C(=O)c1ccc(C)cc1	62.6 ± 2.1	-6.3 ± 0.5
O=C(C1=C[C@H]2C[C@H]2C=C1)C1CC1	84.3 ± 2.1	36.8 ± 0.5


Start: CP(C)C(=O)C1CC1
C/C=C/C(=O)P(C)C	62.8 ± 2.1	-6.2 ± 0.6
C=C/C=C(\O)P(C)C	62.9 ± 2.1	2.8 ± 0.6
C[PH+](C)C([O-])=C1CC1	71.5 ± 0.6	43.7 ± 0.6  ([1,3] hydrogen shift)
C=C.CP(C)C=C=O	71.9 ± 0.6	18.9 ± 0.6  (loss of ethylene)


Start: O=C(CF)C1CC1
C/C=C/C(=O)CF	61.3 ± 2.1	-6.5 ± 0.5
C=CCC(=O)CF	61.6 ± 2.1	-2.1 ± 0.5
C=C/C=C(\O)CF	64.0 ± 2.1	1.9 ± 0.5
O/C(=C/F)C1CC1	68.3 ± 0.5	15.1 ± 0.5  ([1,3] hydrogen shift)
OC1(CF)[C@H]2C[C@@H]21	70.9 ± 0.5	31.2 ± 0.5
OC(CF)=C1CC1	75.5 ± 0.5	22.9 ± 0.5  ([1,3] hydrogen shift)
C=C(C)C(=O)CF	76.6 ± 2.1	-5.0 ± 0.5
C1CC1.O=C=CF	88.0 ± 0.5	46.9 ± 0.5
O=C(F)CC1CC1	91.1 ± 0.5	-14.6 ± 0.5
F.O=C1CC12CC2	94.2 ± 0.6	41.4 ± 0.5  (loss of hydrogen fluoride)
O=C1CC1CCF	101.1 ± 0.6	18.0 ± 0.5